Computed reactions, easiest found (electronic energies, gas phase; reactants and products apart)

Reactant: CC(C)=C(F)CS
Product: C=C(C)C(=C)F.S
Reaction energy: 17.9 ± 0.5 kcal/mol
Barrier: 54.8 ± 0.5 kcal/mol

Reactant: CC(C)=C(F)CS
Product: CC(C)C1(F)CS1
Reaction energy: -1.9 ± 0.5 kcal/mol
Barrier: 55.4 ± 0.5 kcal/mol

Reactant: CC(C)=C(F)CS
Product: CC(C)=C=CS.F
Reaction energy: 24.9 ± 0.5 kcal/mol
Barrier: 70.5 ± 0.5 kcal/mol

---

Reactant: CC(=O)N1OC[C@@H](C)C[C@H]1C
Product: C/C(O)=N/[C@H](C)C[C@H](C)C=O
Reaction energy: -19.8 ± 0.8 kcal/mol
Barrier: 54.6 ± 0.8 kcal/mol

Reactant: CC(=O)N1OC[C@@H](C)C[C@H]1C
Product: C=CCC(C)CO/N=C(\C)O
Reaction energy: 22.8 ± 0.8 kcal/mol
Barrier: 56.9 ± 0.8 kcal/mol

Reactant: CC(=O)N1OC[C@@H](C)C[C@H]1C
Product: C=C=O.C[C@@H]1CON[C@H](C)C1
Reaction energy: 41.1 ± 0.8 kcal/mol
Barrier: 67.6 ± 0.8 kcal/mol

Reactant: CC(=O)N1OC[C@@H](C)C[C@H]1C
Product: CC(=O)N[C@@]1(C)C[C@H](C)CO1
Reaction energy: -40.3 ± 0.8 kcal/mol
Barrier: 81.0 ± 0.8 kcal/mol

---

Reactant: C=C(N)SC.CC1C=CC1=S
Product: CSC(=N)C[C@@H]1C[C@@H](C)C1=S
Reaction energy: -33.5 ± 0.8 kcal/mol
Barrier: 28.5 ± 0.8 kcal/mol

Reactant: C=C(N)SC.CC1C=CC1=S
Product: CS[C@@](C)(N)[C@H]1C=C(C)C1=S
Reaction energy: -28.1 ± 0.8 kcal/mol
Barrier: 33.9 ± 0.8 kcal/mol

Reactant: C=C(N)SC.CC1C=CC1=S
Product: CS[C@@]1(N)CSC2=C[C@@H]1[C@@H]2C
Reaction energy: 11.0 ± 0.8 kcal/mol
Barrier: 34.3 ± 0.8 kcal/mol

Reactant: C=C(N)SC.CC1C=CC1=S
Product: CSC(N)CSC1=CC=C1C
Reaction energy: 18.4 ± 0.8 kcal/mol
Barrier: 51.3 ± 2.2 kcal/mol

Reactant: C=C(N)SC.CC1C=CC1=S
Product: CS/C(N)=C\SC1=CCC1C
Reaction energy: -18.2 ± 0.8 kcal/mol
Barrier: 55.1 ± 0.8 kcal/mol

Reactant: C=C(N)SC.CC1C=CC1=S
Product: C=CC(C)C(=S)NC(=C)SC
Reaction energy: -33.1 ± 0.8 kcal/mol
Barrier: 62.5 ± 0.8 kcal/mol

---

Reactant: C[C@@H]1CC=C2C=C[C@@H]1O2
Product: C=CC(=O)/C=C\C=C\C
Reaction energy: -29.2 ± 0.4 kcal/mol
Barrier: 35.3 ± 0.4 kcal/mol

Reactant: C[C@@H]1CC=C2C=C[C@@H]1O2
Product: C[C@@H]1C[C@@H]1c1ccco1
Reaction energy: -34.9 ± 0.4 kcal/mol
Barrier: 40.4 ± 2.0 kcal/mol

Reactant: C[C@@H]1CC=C2C=C[C@@H]1O2
Product: C[C@@H]1C=CC2=CC[C@@H]1O2
Reaction energy: -1.5 ± 0.4 kcal/mol
Barrier: 52.0 ± 0.4 kcal/mol

Reactant: C[C@@H]1CC=C2C=C[C@@H]1O2
Product: C[C@@]12CCC3=C[C@@H]1[C@@H]2O3
Reaction energy: 9.9 ± 0.4 kcal/mol
Barrier: 70.5 ± 0.4 kcal/mol

Reactant: C[C@@H]1CC=C2C=C[C@@H]1O2
Product: C[C@@]12C[C@@H]1C1=CC[C@@H]2O1
Reaction energy: 27.1 ± 0.4 kcal/mol
Barrier: 72.2 ± 0.5 kcal/mol

---

Reactant: C=CC(=C)C(O)C(C)=O
Product: C=CC(=C)[C@@H]1O[C@@]1(C)O
Reaction energy: 17.0 ± 0.4 kcal/mol
Barrier: 54.7 ± 0.4 kcal/mol

Reactant: C=CC(=C)C(O)C(C)=O
Product: C=C1O[C@@H](C)C(=C)[C@H]1O
Reaction energy: 4.7 ± 0.4 kcal/mol
Barrier: 61.4 ± 0.4 kcal/mol

Reactant: C=CC(=C)C(O)C(C)=O
Product: C=C[C@@]1(C)CC(=O)[C@@H]1O
Reaction energy: 7.0 ± 0.4 kcal/mol
Barrier: 62.1 ± 2.0 kcal/mol

Reactant: C=CC(=C)C(O)C(C)=O
Product: C=C1O[C@@H](C)C(=C)[C@@H]1O
Reaction energy: 5.1 ± 0.4 kcal/mol
Barrier: 62.2 ± 0.4 kcal/mol

Reactant: C=CC(=C)C(O)C(C)=O
Product: C/C=C1/CCC(=O)C1O
Reaction energy: -11.6 ± 0.4 kcal/mol
Barrier: 62.7 ± 2.0 kcal/mol

Reactant: C=CC(=C)C(O)C(C)=O
Product: C=C/C(C)=C/O.C=C=O
Reaction energy: 25.1 ± 0.4 kcal/mol
Barrier: 71.9 ± 0.4 kcal/mol

Reactant: C=CC(=C)C(O)C(C)=O
Product: C[C@@]12CC(=CCO1)[C@H]2O
Reaction energy: 58.9 ± 0.4 kcal/mol
Barrier: 72.5 ± 0.4 kcal/mol

Reactant: C=CC(=C)C(O)C(C)=O
Product: C[C@@]12CC=C(CO1)[C@@H]2O
Reaction energy: 50.4 ± 0.4 kcal/mol
Barrier: 74.3 ± 0.4 kcal/mol

Reactant: C=CC(=C)C(O)C(C)=O
Product: C[C@@]12CC=C(CO1)[C@H]2O
Reaction energy: 51.0 ± 0.4 kcal/mol
Barrier: 76.0 ± 0.4 kcal/mol

Reactant: C=CC(=C)C(O)C(C)=O
Product: C=C1CCOC1C(C)=O
Reaction energy: -4.6 ± 0.4 kcal/mol
Barrier: 80.9 ± 0.4 kcal/mol

---

Reactant: C#CNC(=O)N(C)OCC
Product: C#C/N=C(/O)N(C)OCC
Reaction energy: 12.6 ± 0.7 kcal/mol
Barrier: 43.2 ± 0.7 kcal/mol

Reactant: C#CNC(=O)N(C)OCC
Product: C#CN/C(O)=N/C.CC=O
Reaction energy: -9.2 ± 0.7 kcal/mol
Barrier: 52.8 ± 0.7 kcal/mol

Reactant: C#CNC(=O)N(C)OCC
Product: C#CNC(=O)N=C.CCO
Reaction energy: -12.3 ± 0.7 kcal/mol
Barrier: 64.5 ± 0.7 kcal/mol

Reactant: C#CNC(=O)N(C)OCC
Product: C=C=NC(=O)N(C)OCC
Reaction energy: -7.7 ± 0.7 kcal/mol
Barrier: 77.9 ± 0.7 kcal/mol

---

Reactant: C1=CN=C2CCC=12
Product: C1#CCCC#[N+][CH-]1
Reaction energy: 0.7 ± 0.5 kcal/mol
Barrier: 10.8 ± 0.5 kcal/mol

Reactant: C1=CN=C2CCC=12
Product: C1#CC2(CC2)N=C1
Reaction energy: 9.1 ± 0.5 kcal/mol
Barrier: 37.7 ± 2.1 kcal/mol

---

Reactant: C=CN1CS[SiH](C)OC1=C=O
Product: C[SiH]1OC2=C([O-])CC=[N+]2CS1
Reaction energy: -13.5 ± 0.8 kcal/mol
Barrier: 43.7 ± 0.8 kcal/mol

Reactant: C=CN1CS[SiH](C)OC1=C=O
Product: C#C.C[SiH]1OC(C=O)=NCS1
Reaction energy: 11.4 ± 0.8 kcal/mol
Barrier: 63.5 ± 0.8 kcal/mol

Reactant: C=CN1CS[SiH](C)OC1=C=O
Product: C[C@@H]1N2CS[Si@]1(C)OC2=C=O
Reaction energy: -13.1 ± 0.8 kcal/mol
Barrier: 69.8 ± 0.8 kcal/mol

---

Reactant: C=C=NCC(C)O
Product: C=C(C)O.CC#N
Reaction energy: -12.3 ± 0.5 kcal/mol
Barrier: 45.3 ± 0.5 kcal/mol

Reactant: C=C=NCC(C)O
Product: CC1=NCC(C)O1
Reaction energy: -32.6 ± 0.5 kcal/mol
Barrier: 46.4 ± 0.5 kcal/mol

Reactant: C=C=NCC(C)O
Product: C=CN=C.CC=O
Reaction energy: 11.9 ± 0.5 kcal/mol
Barrier: 54.3 ± 0.5 kcal/mol

Reactant: C=C=NCC(C)O
Product: C=CN=C.C=CO
Reaction energy: 21.2 ± 0.5 kcal/mol
Barrier: 62.7 ± 0.5 kcal/mol

Reactant: C=C=NCC(C)O
Product: C=C=N/C=C\C.O
Reaction energy: 12.5 ± 0.5 kcal/mol
Barrier: 70.1 ± 0.5 kcal/mol

Reactant: C=C=NCC(C)O
Product: C=C=NCC=C.O
Reaction energy: 18.1 ± 0.5 kcal/mol
Barrier: 73.0 ± 0.5 kcal/mol

Reactant: C=C=NCC(C)O
Product: C.C=C=NCC=O
Reaction energy: 16.1 ± 0.5 kcal/mol
Barrier: 91.6 ± 0.5 kcal/mol

---

Reactant: C=C(C)CN1NN1.SN1CC1CCl
Product: CC(C)(CN1NN1)SN1CC1CCl
Reaction energy: -27.2 ± 0.9 kcal/mol
Barrier: 35.7 ± 0.9 kcal/mol

Reactant: C=C(C)CN1NN1.SN1CC1CCl
Product: C[C@@H](CSN1C[C@@H]1CCl)CN1NN1
Reaction energy: -24.2 ± 0.9 kcal/mol
Barrier: 39.2 ± 0.9 kcal/mol

---

Reactant: CC[C@@H]1[C@@H](O)CN[C@@H]1O
Product: CC[C@@H](C=O)[C@@H](O)CN
Reaction energy: 3.0 ± 0.6 kcal/mol
Barrier: 36.4 ± 0.6 kcal/mol

Reactant: CC[C@@H]1[C@@H](O)CN[C@@H]1O
Product: CC[C@H]1C=NC[C@@H]1O.O
Reaction energy: 8.7 ± 0.6 kcal/mol
Barrier: 50.2 ± 0.6 kcal/mol

Reactant: CC[C@@H]1[C@@H](O)CN[C@@H]1O
Product: CCC1=CCNC1O.O
Reaction energy: 8.9 ± 0.6 kcal/mol
Barrier: 68.4 ± 0.6 kcal/mol

Reactant: CC[C@@H]1[C@@H](O)CN[C@@H]1O
Product: CC[C@H](C=O)[C@@H](O)NC
Reaction energy: 6.4 ± 0.6 kcal/mol
Barrier: 84.5 ± 0.6 kcal/mol

Reactant: CC[C@@H]1[C@@H](O)CN[C@@H]1O
Product: CCCC(O)NCC=O
Reaction energy: 9.0 ± 0.6 kcal/mol
Barrier: 87.2 ± 0.6 kcal/mol

---

Reactant: N#CC#CNS.SCC1=NC1
Product: N#CC(=C=NS)C1(CS)CN1
Reaction energy: -44.7 ± 0.8 kcal/mol
Barrier: 15.3 ± 0.8 kcal/mol

Reactant: N#CC#CNS.SCC1=NC1
Product: N=C=C=C(NS)SCC1=NC1
Reaction energy: -11.4 ± 0.8 kcal/mol
Barrier: 30.7 ± 0.8 kcal/mol

Reactant: N#CC#CNS.SCC1=NC1
Product: SCC1(/N=C/C#CNS)C=N1
Reaction energy: -3.7 ± 0.8 kcal/mol
Barrier: 42.5 ± 0.8 kcal/mol